Calculated reactions, lowest barriers found (electronic energies, gas phase; reactants and products apart; closed-shell steps only)

C=C(C)SC(O)(F)CC

| product | barrier (kcal/mol) | reaction energy (kcal/mol) |
|---|---|---|
| CC(C)=S.CCC(=O)F | 29.1 ± 0.6 | -2.6 ± 0.6 |
| C=C(C)SC(=O)CC.F | 35.8 ± 0.6 | +0.8 ± 0.6 |
| C=C(C)S.CCC(=O)F | 42.8 ± 0.6 | +1.8 ± 0.6 |
| C/C=C(/O)F.CC(C)=S | 51.6 ± 0.6 | +22.2 ± 0.6 |
| C=C(C)S/C(O)=C\C.F | 58.5 ± 0.6 | +19.9 ± 0.6 |

CSC(=S)N1CC1

| product | barrier (kcal/mol) | reaction energy (kcal/mol) |
|---|---|---|
| CSC1=NCCS1 | 38.6 ± 0.5 | -30.3 ± 0.5 |
| C=C/N=C(\S)SC | 42.6 ± 2.1 | -11.5 ± 0.5 |
| C[N+]1(C(=S)[S-])CC1 | 65.4 ± 0.5 | +12.4 ± 0.5 |

C=C1CC1(C)N.OC1(F)C=NC1

| product | barrier (kcal/mol) | reaction energy (kcal/mol) |
|---|---|---|
| C[C@@]1(N)C[C@H]1C[C@H]1N=C[C@@]1(O)F | 29.3 ± 0.8 | -38.5 ± 0.8 |
| C[C@@]1(N)C[C@@H]1CO[C@]1(F)C=NC1 | 51.0 ± 0.8 | -28.1 ± 0.8 |
| C[C@@]1(N)C[C@H]1CO[C@]1(F)C=NC1 | 51.4 ± 0.8 | -26.3 ± 0.8 |

NC[C@@]12CCN[C@@H]1CC2

| product | barrier (kcal/mol) | reaction energy (kcal/mol) |
|---|---|---|
| CCC1(CN)C=NCC1 | 88.4 ± 0.6 | -10.5 ± 0.6 |
| NCC1=CCNCCC1 | 93.5 ± 0.7 | -0.8 ± 0.6 |
| C=N[C@@H]1CC[C@@]1(C)CN | 102.9 ± 0.6 | +12.1 ± 0.6 |
| C=C1NCCC1(C)CN | 117.8 ± 2.1 | -10.7 ± 0.6 |

CN1C[C@@H]2C[C@@]21C[SiH3]

| product | barrier (kcal/mol) | reaction energy (kcal/mol) |
|---|---|---|
| C=CC/C(C[SiH3])=N/C | 33.6 ± 2.1 | -23.1 ± 0.6 |
| CNCC1C/C1=C\[SiH3] | 62.9 ± 0.6 | +1.9 ± 0.6 |
| C=NC[C@@H]1C[C@H]1C[SiH3] | 68.3 ± 2.1 | -11.7 ± 0.6 |
| C[NH+]1CC2[CH-]C21C[SiH3] | 69.1 ± 0.6 | +60.9 ± 0.6 |

CCCC(C)=N.N=C=C1OCS1

| product | barrier (kcal/mol) | reaction energy (kcal/mol) |
|---|---|---|
| CCC/C(C)=N/C1([C]N)OCS1 | 24.2 ± 0.8 | -9.7 ± 0.8 |
| CCCC1(C)NCOC(=S)C1=N | 24.3 ± 2.2 | -67.6 ± 0.8 |

CCC(CN)(CF)OC

| product | barrier (kcal/mol) | reaction energy (kcal/mol) |
|---|---|---|
| CCC(F)(CN)COC | 69.2 ± 0.6 | -2.4 ± 0.6 |
| CC/C(=C/F)CN.CO | 70.8 ± 0.6 | +17.0 ± 0.6 |
| CC/C(=C\N)CF.CO | 71.4 ± 0.6 | +11.3 ± 0.6 |
| C=O.CCC(CN)CF | 87.5 ± 2.1 | +11.8 ± 0.6 |
| CC[C@@H](CF)[C@@H](N)OC | 88.9 ± 0.6 | -5.3 ± 0.6 |
| C=N.CCC(CF)OC | 98.5 ± 2.1 | +23.3 ± 0.6 |

C[C@@H]1ON[C@](S)(C=O)S1

| product | barrier (kcal/mol) | reaction energy (kcal/mol) |
|---|---|---|
| C[C@@H]1O[NH2+][C@]([S-])(C=O)S1 | 31.1 ± 0.7 | +15.6 ± 0.6 |
| CC(S)ONC(=S)C=O | 38.1 ± 0.6 | +1.1 ± 0.7 |
| C[C@@H]1ON[C@]2(S1)S[C@@H]2O | 44.5 ± 0.6 | +4.0 ± 0.6 |
| C=CONC(S)(S)C=O | 57.1 ± 0.6 | +21.9 ± 0.6 |

CCC(O)(CC)C(C)C(C)=O

| product | barrier (kcal/mol) | reaction energy (kcal/mol) |
|---|---|---|
| C/C=C(\C)O.CCC(=O)CC | 35.1 ± 0.5 | +19.0 ± 0.5 |
| CC.CCC(=O)C(C)C(C)=O | 84.8 ± 0.4 | +7.8 ± 0.4 |

N[C@@]1(C=O)CC[C@@H](O)S1

| product | barrier (kcal/mol) | reaction energy (kcal/mol) |
|---|---|---|
| NC(S)(C=O)CCC=O | 48.9 ± 0.6 | +10.9 ± 0.6 |
| N=C(C=O)CCC(O)S | 51.4 ± 0.6 | +13.9 ± 0.6 |
| CCC(N)(C=O)SC=O | 90.4 ± 0.6 | +6.6 ± 0.6 |

NCC1(F)C=CC1

| product | barrier (kcal/mol) | reaction energy (kcal/mol) |
|---|---|---|
| C=C/C=C(/F)CN | 34.2 ± 0.5 | -8.6 ± 0.5 |
| C=N.FC1=CCC1 | 59.0 ± 0.5 | +24.8 ± 0.5 |
| F.N/C=C1\C=CC1 | 60.9 ± 0.5 | +12.1 ± 0.5 |
| C=N.FC1C=CC1 | 108.3 ± 0.5 | +26.6 ± 0.5 |

CC(O)(S)S.S=C1NCC1Cl

| product | barrier (kcal/mol) | reaction energy (kcal/mol) |
|---|---|---|
| C[C@@](O)(S)SS[C-]1[NH2+]C[C@@H]1Cl | 30.5 ± 0.8 | +17.3 ± 0.8 |
| C[C@@](O)(S)S[C@@]1(S)NC[C@@H]1Cl | 31.7 ± 0.8 | -2.4 ± 0.8 |
| C[C@@](O)(S)SC(=S)[C@H](Cl)CN | 33.2 ± 0.8 | -18.7 ± 0.8 |
| C[C@@](O)(S)SNC[C@@H](Cl)[C]S | 54.5 ± 0.8 | +36.3 ± 0.8 |